Calculated start, saddle point and product (electronic energies, gas phase; ±0.5 kcal/mol)

C#CC(F)CN=O → C=NOC=C=CF ([3,3] sigmatropic shift)

11
reactant, positions in Å
C 1.21 -1.60 -1.35
C 0.50 -0.67 -1.06
C -0.37 0.42 -0.66
F -0.07 1.56 -1.39
C -0.21 0.77 0.81
N -0.82 -0.32 1.62
O -0.13 -0.68 2.53
H 1.84 -2.41 -1.61
H -1.41 0.17 -0.86
H -0.81 1.66 1.02
H 0.83 0.92 1.09

11
transition state, 37.1 kcal/mol above the reactant
C 0.92 -1.49 -0.28
C 0.49 -0.63 -1.12
C -0.30 0.54 -0.90
F 0.25 1.71 -1.34
C -0.34 0.75 0.76
N -0.57 -0.48 1.38
O 0.51 -1.22 1.27
H 1.41 -2.45 -0.26
H -1.32 0.47 -1.27
H -1.14 1.45 0.97
H 0.65 1.16 0.92

11
product, -4.8 kcal/mol relative to the reactant
C 0.85 -0.92 -0.35
C 0.18 -0.39 -1.34
C -0.49 0.03 -2.37
F -0.09 1.09 -3.11
C -0.20 0.68 2.44
N -0.21 0.36 1.21
O 0.77 -0.62 0.98
H 1.60 -1.69 -0.50
H -1.42 -0.38 -2.73
H -0.92 1.42 2.75
H 0.49 0.24 3.15

Changing bonds at start, saddle and product (Å; atoms numbered as listed): C3–C5 1.52, 1.67, 4.86; C1–O7 4.21, 1.63, 1.37